Computed reactions, easiest found (gas phase, electronic energies; relative to separate molecules; machine-learned potential, ±0.8 kcal/mol)

# C=C(C)NC=N.C=C/N=C/NC
- C=CN(/C=N\C)C(N)NC(=C)C: barrier 27.8 kcal/mol; energy change 0.5 kcal/mol
- CN/C=N/C(C)C/C(C)=N\C=N: barrier 40.5 kcal/mol; energy change -20.8 kcal/mol